Computed reactions, easiest found (gas phase, no zero-point energy; reactants and products apart; closed-shell steps only)

C=C=C(CC(C)O)ON=C=O

| product | reaction energy (kcal/mol) | barrier (kcal/mol) |
|---|---|---|
| C=C(OC#N)C(=O)CC(C)O | -55 ± 1 | 14 ± 1 |
| CC(O)CC#CCC(=O)N=O | +2 ± 2 | 37 ± 1 |
| CC1CC(ON=C=O)=CCO1 | -29 ± 1 | 78 ± 1 |


CC1=C([SiH3])CCN1

| product | reaction energy (kcal/mol) | barrier (kcal/mol) |
|---|---|---|
| CC1=[NH+][CH-]CC1[SiH3] | +38 ± 1 | 65 ± 1 |
| CC(=N)C1([SiH3])CC1 | +17 ± 1 | 75 ± 2 |
| C=[NH+][C-](C)C(=C)[SiH3] | +44 ± 1 | 77 ± 2 |
| CC1([SiH3])C=CCN1 | +12 ± 1 | 80 ± 2 |


CC1(N)CP1

| product | reaction energy (kcal/mol) | barrier (kcal/mol) |
|---|---|---|
| CC(=N)CP | -5 ± 1 | 35 ± 1 |
| CPC(C)=N | -7 ± 1 | 49 ± 1 |
| C=C1CP1.N | +26 ± 1 | 76 ± 1 |
| C.NC1=PC1 | +21 ± 1 | 88 ± 1 |


FC#C[SiH]1COC1=S

| product | reaction energy (kcal/mol) | barrier (kcal/mol) |
|---|---|---|
| C=[SiH]C#CF.O=C=S | -1 ± 1 | 41 ± 2 |
| C=O.FC#C[SiH]=C=S | +47 ± 1 | 53 ± 1 |
| FC#C[Si]1=C(S)OC1 | +31 ± 1 | 69 ± 1 |
| OC[Si](=C=S)C#CF | +26 ± 1 | 77 ± 1 |


C=NC(C)(N)S.F/C=C1\CC=N1

| product | reaction energy (kcal/mol) | barrier (kcal/mol) |
|---|---|---|
| C[C@@](N)(S)N1C[C@H](F)C2=N[C@@H]1C2 | +2 ± 1 | 22 ± 1 |
| C=[N+]([C@@H]1C/C(=C\F)[N-]1)[C@](C)(N)S | +24 ± 1 | 25 ± 1 |
| C[C@@](N)(S)/N=C\[C@@H]1CC(CF)=N1 | -28 ± 1 | 60 ± 1 |


CC[C@@](C)(NC)[C@](C)(O)F

| product | reaction energy (kcal/mol) | barrier (kcal/mol) |
|---|---|---|
| CCC(C)(NC)C(C)=O.F | +8 ± 1 | 40 ± 1 |
| C=C(O)C(C)(CC)NC.F | +16 ± 1 | 54 ± 1 |
| C[CH-][C@@](C)([NH2+]C)[C@](C)(O)F | +75 ± 1 | 76 ± 1 |
| C=C(F)C(C)(CC)NC.O | +21 ± 1 | 79 ± 1 |
| CC(=O)F.CCC(C)NC | +5 ± 1 | 83 ± 1 |
| C.CCC(C)(NC)C(=O)F | +1 ± 1 | 86 ± 1 |


CC1(F)SCCC1=C=O

| product | reaction energy (kcal/mol) | barrier (kcal/mol) |
|---|---|---|
| O=C[C@@]12CCS[C@]1(F)C2 | +11 ± 1 | 64 ± 1 |
| C=C(F)SCCC#CO | +52 ± 1 | 70 ± 1 |
| CC(=O)C1=C(F)SCC1 | -6 ± 1 | 79 ± 1 |
| C=CC(=C=O)C(C)(F)S | +17 ± 1 | 80 ± 1 |


CO[C@@]1(C)ON(C)[C@H]1N

| product | reaction energy (kcal/mol) | barrier (kcal/mol) |
|---|---|---|
| C/N=C/N.COC(C)=O | -51 ± 1 | 45 ± 2 |
| CNOC(C)(C=N)OC | +1 ± 1 | 59 ± 1 |
| CON(C)C(N)C(C)=O | -10 ± 1 | 68 ± 1 |